Addition, calculated barrier and reaction energy (gas phase, electronic energies; relative to separate molecules; closed-shell steps only)

barrier, reaction energy in kcal/mol
C=C(BO)CC.ClC1(Cl)CC=N1>>C/C=C(\BO)CC1CC(Cl)(Cl)N1  27.6 ± 0.8  -29.5 ± 0.8
C=CN(C)C.CC(C)C=N>>CC(C)=CNCCN(C)C  48.7 ± 0.7  -13.1 ± 0.7
C=CC=N.C=CO>>C=COC(C)C=N  56.0 ± 0.5  -15.1 ± 0.5
C=CC(=C)OC.C=N>>C=C=C(CNC)OC  56.5 ± 0.6  1.8 ± 0.6
N=CBr.P>>PNCBr  58.5 ± 0.3  -24.0 ± 0.3
C=P.CC(=O)CC=N>>CPC(C=N)C(C)=O  59.0 ± 0.6  -30.4 ± 0.6
C=CC=N.c1ccncc1>>N=C=CCC1C=CC=NC1  63.9 ± 0.7  16.9 ± 0.7
N=CC(=O)O.c1ccncc1>>N=CC(=O)OC1C=CC=NC1  66.2 ± 0.8  18.5 ± 0.8
N=CCC(=O)O.P>>N=CCC(O)OP  69.3 ± 0.5  0.6 ± 0.5
CC(=O)OC=N.CP(C)C>>CP(C)CC(C)(O)OC=N  82.5 ± 0.7  -5.7 ± 0.7